Lowest calculated barriers found (electronic energies, gas phase; reactants and products apart; closed-shell steps only)

CCPB1CC1.S=C1N=C(Br)[C]N1
→ CCP1N2C(Br)=C=[NH+]C2S[B-]12CC2: barrier 38.9 ± 2.2 kcal/mol, reaction energy -42.5 ± 0.9 kcal/mol
NCC(F)(S)C=O
→ C=N.O/C=C(/F)S: barrier 45.1 ± 0.5 kcal/mol, reaction energy +33.1 ± 0.5 kcal/mol
→ C=N.O/C=C(\F)S: barrier 45.1 ± 0.5 kcal/mol, reaction energy +36.9 ± 0.5 kcal/mol
→ F.NCC(=S)C=O: barrier 45.6 ± 0.5 kcal/mol, reaction energy +9.5 ± 0.5 kcal/mol
→ O[C@H]1NC[C@@]1(F)S: barrier 48.9 ± 0.5 kcal/mol, reaction energy +8.9 ± 0.5 kcal/mol
→ F.N/C=C(/S)C=O: barrier 59.6 ± 0.5 kcal/mol, reaction energy -4.0 ± 0.5 kcal/mol
→ C=O.NCC(F)=S: barrier 71.0 ± 2.1 kcal/mol, reaction energy +21.5 ± 0.5 kcal/mol
→ CN.O=CC(F)=S: barrier 73.4 ± 0.5 kcal/mol, reaction energy +23.6 ± 0.5 kcal/mol
OC1=CCS/C1=C1/C=N[C]N1
→ C=C/C(O)=C(\[S-])c1c[n+]#c[nH]1: barrier 38.7 ± 2.2 kcal/mol, reaction energy +27.0 ± 2.2 kcal/mol
→ OC1=CCS/C1=C1/C=NC=N1: barrier 41.7 ± 0.8 kcal/mol, reaction energy -43.0 ± 0.8 kcal/mol
→ [O-]C1=C(c2c[n+]#c[nH]2)SCC1: barrier 66.4 ± 0.8 kcal/mol, reaction energy -6.7 ± 0.8 kcal/mol
CB(C)CS
→ C.CB1CS1: barrier 35.2 ± 0.4 kcal/mol, reaction energy +6.5 ± 0.3 kcal/mol
→ C=S.CBC: barrier 43.1 ± 0.3 kcal/mol, reaction energy +39.3 ± 0.4 kcal/mol
→ CCB(C)S: barrier 50.1 ± 0.3 kcal/mol, reaction energy -19.6 ± 0.3 kcal/mol
→ C.C[B-]1=C[SH+]1: barrier 62.5 ± 0.3 kcal/mol, reaction energy +39.5 ± 0.3 kcal/mol
→ C.C=BCS: barrier 68.0 ± 0.4 kcal/mol, reaction energy +48.2 ± 0.3 kcal/mol
CP1[C@H](F)SC[C@]1(Cl)CF
→ CP1(F)=CSCC1(Cl)CF: barrier 49.6 ± 0.8 kcal/mol, reaction energy -3.2 ± 0.7 kcal/mol
→ CP1C(CF)=CSC1F.Cl: barrier 53.5 ± 0.7 kcal/mol, reaction energy +11.1 ± 0.7 kcal/mol
→ C[C@@]1(CF)CS[C@@H](F)P1Cl: barrier 55.9 ± 0.7 kcal/mol, reaction energy -17.3 ± 0.7 kcal/mol
→ CP1[C@H](F)SC[C@@]1(F)CCl: barrier 59.7 ± 0.7 kcal/mol, reaction energy -0.4 ± 0.7 kcal/mol
→ CP1[C@H](F)S[C@@H](Cl)[C@H]1CF: barrier 69.7 ± 0.8 kcal/mol, reaction energy -0.1 ± 0.7 kcal/mol
→ CP(C=S)C(Cl)(CF)CF: barrier 86.2 ± 0.7 kcal/mol, reaction energy +17.8 ± 0.7 kcal/mol
→ CP1[C@@](Cl)(CF)C[C@]1(F)S: barrier 112.1 ± 2.1 kcal/mol, reaction energy +11.9 ± 0.7 kcal/mol
COP(=O)(Cc1ccccc1)OC
→ COP(=O)(OC)[C@H]1[C@H]2C=CC=C[C@H]21: barrier 87.6 ± 2.2 kcal/mol, reaction energy +42.0 ± 0.9 kcal/mol
→ COP(=O)(OC)[C@@H]1[C@H]2C=CC=C[C@H]21: barrier 88.4 ± 2.2 kcal/mol, reaction energy +34.5 ± 0.9 kcal/mol